Loss of ethane, calculated (gas phase, no zero-point energy; products apart; closed-shell steps only; machine-learned potential, ±0.6 kcal/mol)

reaction energy, barrier in kcal/mol
CC[C@@H](S)[C@](C)(N)CC>>CC.CCC(C)(N)C=S  21  78
CCC1C=CCC1>>C1=CCC=C1.CC  18  79
CCC(O)(OC)P(C)C>>CC.COC(=O)P(C)C  -5  81
C=CC1=CCCC1CC>>C=CC1=CCC=C1.CC  19  81
C=C(COB(C)C)OC>>C=C1COB(C)O1.CC  -34  83
C=C(C(O)CC)N(C)O>>C=C(C=O)N(C)O.CC  11  88
CCC(O)CC(=S)CN>>CC.NCC(=S)CC=O  15  90
CC[C@@H](S)[C@](C)(N)CC>>CC.CCC(S)C(C)=N  13  99
CCC(CNC)(NC)N(C)S>>C/N=C(/CNC)N(C)S.CC  10  100
C=CSC(C)(N)CC>>C=CSC(C)=N.CC  14  101
CCC(CNC)(NC)N(C)S>>C/N=C(\CNC)N(C)S.CC  8  102
CCC(C)(N)C(=N)CO>>CC.CC(=N)C(=N)CO  15  103